Calculated barriers (gas phase, electronic energies; relative to separate molecules; closed-shell steps only)

Reactions of CCC(C)(C)/C=C/NC

| product | barrier (kJ/mol) |
|---|---|
| CCC(C)(C)C/C=N/C | 269 ± 3 |
| C=C.CNCC=C(C)C | 272 ± 3 |


Reactions of C=C1CC=C2C[C@H](O)[C@@H]1C2=S

| product | barrier (kJ/mol) |
|---|---|
| C=C1C=C(S)C(CC=O)=CC1 | 91 ± 3 |
| C=C1C[C@@H]2C(=C)C(=S)[C@H]1[C@@H]2O | 175 ± 9 |
| C=C=CC(O)CC(=C=S)C=C | 256 ± 3 |
| C=C1C=CC2=C(S)[C@H]1[C@@H](O)C2 | 277 ± 9 |
| C[C@@]12C[C@@H]1C1=C[C@H](O)[C@@H]2C1=S | 307 ± 3 |
| C=C1CC=C(C)C(=S)C1C=O | 319 ± 3 |
| O[C@H]1CC2=CC[C@H]3CSC2=C31 | 427 ± 3 |


Reactions of C=C1C[C@H](CBr)[C@@H]1C

| product | barrier (kJ/mol) |
|---|---|
| C=C1C[C@H](Br)C[C@@H]1C | 233 ± 2 |
| Br.C=C1CC(=C)C1C | 248 ± 2 |


Reactions of CN(BO)CS

| product | barrier (kJ/mol) |
|---|---|
| C=[N+](C)[BH-](O)S | 175 ± 2 |
| C[NH+](BO)C[S-] | 182 ± 2 |
| CN1CSB1O.[H][H] | 240 ± 2 |
| C=NBO.CS | 408 ± 2 |


Reactions of C[C@H]1P[C@@]1(C)F

| product | barrier (kJ/mol) |
|---|---|
| C/C(F)=C(/C)P | 215 ± 9 |
| C=CC(C)(F)P | 238 ± 2 |
| CC1=PC1C.F | 244 ± 2 |
| C/C=C(/C)PF | 260 ± 9 |
| C=C1PC1C.F | 275 ± 2 |


Reactions of C=C1NC1=O.CN(O)CN=N

| product | barrier (kJ/mol) |
|---|---|
| CN(O)CNNCC1=NC1=O | 45 ± 3 |
| CN(O)/C=N/NCC1NC1=O | 130 ± 3 |
| CN(O)/C=N\NC1(C)NC1=O | 154 ± 3 |
| C=C1NC1(O)ON(C)CN=N | 182 ± 3 |


Reactions of C=C(C)CCF.O=C1CSNS1

| product | barrier (kJ/mol) |
|---|---|
| C/C(=C/CF)CC1(O)CSNS1 | 145 ± 4 |
| C=C(CCF)CC1(O)CSNS1 | 186 ± 4 |
| CC1(CCF)C[S+](N[S-])CC1=O | 197 ± 4 |
| CC(C)(CCF)N1SCC(=O)S1 | 232 ± 4 |
| CC(C)(CCF)C1SNSC1=O | 298 ± 4 |


Reactions of C/N=C\C=C(\Br)[SiH2]C

| product | barrier (kJ/mol) |
|---|---|
| C=N/C=C\C(Br)[SiH2]C | 149 ± 2 |